[R]C([O-])CC=C ([1,3] hydrogen shift): computed barriers against R (gas phase, electronic energies; lowest routes found; ±0.5 kcal/mol)

R = propynyl: C=CCC([O-])C#CC → C=C[CH-]C(O)C#CC

barrier, reaction energy (kcal/mol)
R = H, 30, +4
R = isopropyl, 31, +7
R = trimethylsilyl, 31, +6
R = tert-butyl, 31, +7
R = methyl, 32, +6
R = acetyl, 32, +8
R = ethyl, 32, +7
R = isopropenyl, 32, +8
R = formyl, 32, +7
R = 4-methoxyphenyl, 32, +8
R = ethynyl, 32, +8
R = oxiranyl, 32, +8
R = 2-furyl, 33, +10
R = phenyl, 33, +9
R = 4-fluorophenyl, 33, +10
R = carboxy, 33, +9
R = 2-thienyl, 33, +10
R = methoxycarbonyl, 33, +8
R = cyano, 34, +11
R = aminomethyl, 34, +8
R = carboxymethyl, 34, +10
R = 4-cyanophenyl, 34, +11
R = dimethylamino, 34, +11
R = amino, 34, +12
R = allyl, 34, +9
R = benzyl, 35, +10
R = dimethylphosphino, 35, +11
R = propynyl, 35, +8
R = 2-oxopropyl, 35, +13
R = cyclobutyl, 35, +9
R = cyclopropyl, 35, +9
R = chloromethyl, 35, +12
R = carbamoyl, 36, +16
R = trifluoromethyl, 36, +11
R = cyanomethyl, 37, +12
R = hydroxymethyl, 37, +14
R = methoxy, 38, +17
R = difluoromethyl, 40, +10
R = methylsulfonyl, 40, +20
R = acetamido, 40, +14
R = fluoro, 41, +18
R = fluoromethyl, 41, +10